Calculated reaction energies (gas phase, electronic energies; products apart; machine-learned potential, ±0.5 kcal/mol)

# CC1(O)C=NCN1

| product | reaction energy (kcal/mol) | kind |
|---|---|---|
| CC(=O)/C=N\CN | 11 |  |
| CC1=NCN=C1.O | 2 | loss of water |
| Cc1cnc[nH]1.O | -12 | loss of water |
| C=C1C=NCN1.O | 12 | loss of water |
| C=C(O)/C=N\CN | 19 |  |
| C[C@]12NCN[C@H]1O2 | 16 |  |
| [C-]#[N+]CNC(C)O | 20 |  |
| C.O=C1C=NCN1 | -5 | loss of methane |
| C.Oc1cnc[nH]1 | -1 | loss of methane |

# CPN(C)C(=N)OC(=O)Cl

| product | reaction energy (kcal/mol) | kind |
|---|---|---|
| C/P=[N+](\C)C(=N)[O-].O=CCl | 37 |  |
| C/N=C(\N)OC(=O)Cl.C=P | 34 |  |
| C=P.CNC(=N)OC(=O)Cl | 31 |  |
| CNPC.N#COC(=O)Cl | 35 |  |

# C/C(=N/O)OC(=O)Br

| product | reaction energy (kcal/mol) | kind |
|---|---|---|
| Br.Cc1noc(=O)o1 | -12 | loss of hydrogen bromide |
| C/C(O)=N/OC(=O)Br | -9 |  |
| CC1=NOC(O)(Br)O1 | -3 |  |
| C=C=NO.O=C(O)Br | 33 |  |